Calculated reactions (gas phase, electronic energies; relative to separate molecules; closed-shell steps only; machine-learned potential)

ON1SC=NCC1Br
  Br.ON1C=CN=CS1   barrier 148 ± 2 kJ/mol
  O=NC(Br)CNC=S   barrier 156 ± 2 kJ/mol
  C=NC=S.O/N=C\Br   barrier 194 ± 2 kJ/mol
  BrC1C=N[CH-][S+]=N1.O   barrier 238 ± 9 kJ/mol
  O=NC(Br)C/N=C\S   barrier 259 ± 9 kJ/mol
  O/C=N\CC(Br)N=S   barrier 267 ± 2 kJ/mol
  O=NS/C=N\CCBr   barrier 446 ± 2 kJ/mol

* * *

BCC/C=N\C.O[C@@H]1C[C@]1(S)Br
  BCC[C@@H](NC)S[C@]1(Br)C[C@H]1O   barrier 40 ± 4 kJ/mol

* * *

NC(F)(Cl)CN/N=C\S
  Cl.N=C(F)CN/N=C\S   barrier 129 ± 3 kJ/mol
  F.N=C(Cl)CN/N=C\S   barrier 176 ± 3 kJ/mol

* * *

CC[C@@]1(C)[C@H](O)N1O
  CC/C(C)=N/C=O.O   barrier 162 ± 2 kJ/mol
  CCC(C)(C=O)NO   barrier 187 ± 2 kJ/mol
  C/C=C(/C)C(O)NO   barrier 251 ± 2 kJ/mol

* * *

C=C(C)N(C)CC=C=O
  CC(C)=[N+](C)CC#C[O-]   barrier 171 ± 3 kJ/mol
  C=CC(=O)C/C(C)=N\C   barrier 187 ± 3 kJ/mol
  C=C1CC(=O)CCN1C   barrier 200 ± 3 kJ/mol
  C=C=C=O.CN=C(C)C   barrier 227 ± 3 kJ/mol
  C=C(C)N1CCC(=O)C1   barrier 279 ± 3 kJ/mol

* * *

C=C=CS.CCSC=C=S
  CC/[S+]=C/C1([S-])C/C1=C/S   barrier 70 ± 3 kJ/mol
  C#CC(S)S/C=C\SCC   barrier 104 ± 3 kJ/mol
  C=C(C=S)C(C=S)SCC   barrier 113 ± 9 kJ/mol
  C=C=CSC(=S)CSCC   barrier 144 ± 3 kJ/mol

* * *

O=C=C=C(F)C1=CC1
  C=CC1=C(F)C1=C=O   barrier 133 ± 3 kJ/mol
  O=C=CC(F)=C1C=C1   barrier 242 ± 2 kJ/mol

* * *

C/C=C1/CNCC(Cl)C1
  C/C=C1\C=CCNC1.Cl   barrier 238 ± 3 kJ/mol
  C/C=C1\CC=CNC1.Cl   barrier 250 ± 3 kJ/mol
  C[C@@H]1[C@H]2C[C@@H](Cl)CN[C@@H]12   barrier 321 ± 3 kJ/mol
  CC[C@@]12C[C@@H](Cl)CN1C2   barrier 357 ± 3 kJ/mol
  C=CC(=C)CC(Cl)CN   barrier 360 ± 3 kJ/mol

* * *

C/C(C#N)=C\S.CC(O)/C=C/S
  C[C@@H](O)[C@H](C=S)[C@@](C)(C#N)CS   barrier 103 ± 4 kJ/mol

* * *

C=C/C(=C/OC)C(C)=C(N)N
  C=C/C(COC)=C(\C)C(=N)N   barrier 182 ± 3 kJ/mol
  C=C/C(=C/O)C(C)(C)C(=N)N   barrier 214 ± 9 kJ/mol

* * *

COC1(F)CSC=N1
  COc1cscn1.F   barrier 183 ± 2 kJ/mol
  C=O.FC1=NCSC1   barrier 238 ± 2 kJ/mol
  [C-]#[N+]C(F)(CS)OC   barrier 258 ± 2 kJ/mol
  C/N=C/SCC(=O)F   barrier 279 ± 2 kJ/mol
  COC1N=C(F)CS1   barrier 303 ± 2 kJ/mol
  COC/C(F)=N\C=S   barrier 318 ± 3 kJ/mol

* * *

C=C(CC)C1(Br)C=C1
  CCC1=C(Br)C=CC1   barrier 183 ± 9 kJ/mol
  C=CC(=C)C1(Br)CC1   barrier 229 ± 2 kJ/mol
  CC[C@@]12C[C@@H]1C=C2Br   barrier 236 ± 3 kJ/mol